Lowest calculated barriers found (gas phase, no zero-point energy; relative to separate molecules; ±4 kJ/mol)

{"reactant": "Cc1cnoc1O.FC1=CN=[PH]=C1F", "reactions_kj_mol": [{"product": "Cc1cnoc1OC1NPC(F)=C1F", "barrier": 107, "reaction_energy": -38, "type": "addition"}, {"product": "C[C@]1([C@]2(F)PN=C[C@H]2F)C=NOC1=O", "barrier": 137, "reaction_energy": -101, "type": "addition"}, {"product": "C[C@]1([C@]2(F)C=NP[C@H]2F)C=NOC1=O", "barrier": 147, "reaction_energy": -88, "type": "addition"}, {"product": "C[C@]12C=NO[C@@]1(O)N1C=C(F)[C@]2(F)P1", "barrier": 154, "reaction_energy": 6, "type": "[3+2] cycloaddition"}, {"product": "Cc1cnoc1O[C@]1(F)PN=C[C@H]1F", "barrier": 236, "reaction_energy": -50, "type": "addition"}]}